Calculated relative energies of isomers, kcal/mol (gas phase, electronic energies; best shapes found; ±0.6 kcal/mol)

CC1(C)N=CCCO1  0.0
CC(C)=NCCC=O  5.5
CC(C)=N/C=C\CO  12.4
C=C(C)/N=C\CCO  19.0

C/C=N/C=C\C(C)=O  0.0
C=C(O)/C=C\N=C\C  4.2
C/C=N/C=C=C(C)O  26.5
C/C=[NH+]/C=C=C(C)[O-]  52.9
C=C(O)C1=CN1CC  68.8

CCC(Cl)SCC(C)=O  0.0
CCC(Cl)(SC)C(C)=O  1.0
CC[C@@]1(Cl)SC[C@@]1(C)O  5.7
C/C=C(/Cl)C(C)(O)CS  11.8

O=Cc1ccc[nH]1  0.0
O=C=C1CC=CN1  41.7
O=C1C2CC=CN12  47.0
C=C/C=[NH+]\C#C[O-]  69.9

CC1COP=C(Cl)S1  0.0
C=C[C@@H]1OP[C@@H](Cl)S1  8.1
C[C@@H]1[C@@H]2OP[C@@]1(Cl)S2  13.6
C/C=C\OPC(=S)Cl  18.5
C/C=C\O/P=C(/S)Cl  23.0
CC(C=O)SC(=P)Cl  24.7

CC#CC1=C(O)B(C)CC1C  0.0
CC=C=C1C(=O)B(C)CC1C  9.9
CC#C[C@@]1(C=O)B(C)C[C@H]1C  24.8